Easiest reactions found, calculated (electronic energies, gas phase; products apart; closed-shell steps only; from a machine-learned potential, ±0.6 kcal/mol)

Reactant: CC1NOCON1C
Product: C=O.CN/C=[N+](/C)[O-]
Barrier: 75 kcal/mol
Reaction energy: -9 kcal/mol

Reactant: CC1NOCON1C
Product: CN(C)C1NOCO1
Barrier: 77 kcal/mol
Reaction energy: -24 kcal/mol

* * *

Reactant: NCC[C@H]1N[C@H]1O
Product: NCCC(N)C=O
Barrier: 45 kcal/mol
Reaction energy: -17 kcal/mol